[R]CC(=O)C=C with water (addition): computed barriers against R (gas phase, no zero-point energy; relative to separate molecules; lowest routes found)

R = ethynyl: C#CCC(=O)C=C.O → C#CCC(=O)CCO

barrier, kcal/mol
C=CC(=O)Cc1ccc(C(F)(F)F)cc1.O → O=C(CCO)Cc1ccc(C(F)(F)F)cc1: 52.5 ± 1.1
C=CCCC(=O)C=C.O → C=CCCC(=O)CCO: 49.6 ± 0.4
C=CC(=O)CBr.O → O=C(CBr)CCO: 42.2 ± 0.5
C=CC(=O)COc1ccccc1.O → O=C(CCO)COc1ccccc1: 54.3 ± 0.5
C=CC(=O)CO.O → O=C(CO)CCO: 42.7 ± 0.3
C=CC(=O)C[N+](=O)[O-].O → O=C(CCO)C[N+](=O)[O-]: 51.0 ± 0.7
C#CCC(=O)C=C.O → C#CCC(=O)CCO: 43.3 ± 0.3
C=CC(=O)CCC.O → CCCC(=O)CCO: 49.3 ± 0.3